Calculated reactions, lowest barriers found (electronic energies, gas phase; reactants and products apart)

CC#CCBr.O
  C/C(O)=C\CBr   barrier 50.0 ± 0.4 kcal/mol, ΔE -29.9 ± 0.4 kcal/mol  (addition)

C=C/N=C(\C)S.CN1C=C1N=O
  CC(=[SH+])/N=C/CC1/C(=N\[O-])N1C   barrier 1.4 ± 2.2 kcal/mol, ΔE -31.1 ± 2.2 kcal/mol  (addition)

NCC(S)=C=C=C=O
  C=N.O=C=CC#CS   barrier 40.2 ± 0.6 kcal/mol, ΔE +17.9 ± 0.6 kcal/mol
  NCC(=S)C#CC=O   barrier 42.5 ± 0.6 kcal/mol, ΔE -3.7 ± 0.6 kcal/mol  ([1,5] hydrogen shift)
  NCC1=C(C=C=O)S1   barrier 43.5 ± 0.6 kcal/mol, ΔE +4.3 ± 0.6 kcal/mol
  NCC([S-])=C=CC#[O+]   barrier 44.9 ± 0.6 kcal/mol, ΔE +14.8 ± 0.6 kcal/mol  ([1,4] hydrogen shift)
  C=C(S)C#CC(N)=O   barrier 46.0 ± 0.6 kcal/mol, ΔE -25.6 ± 0.6 kcal/mol  ([1,5] shift of a group)
  NCC(=C=O)C#CS   barrier 52.4 ± 0.6 kcal/mol, ΔE -5.7 ± 0.6 kcal/mol  ([1,3] shift of a group)
  O=C1C#CC(S)CN1   barrier 64.2 ± 0.6 kcal/mol, ΔE +3.3 ± 0.6 kcal/mol
  O=CC#CC1(S)CN1   barrier 68.0 ± 0.6 kcal/mol, ΔE +11.6 ± 0.6 kcal/mol

SC1CC=CC=N1
  [S-]C1CC=CC=[NH+]1   barrier 30.4 ± 0.5 kcal/mol, ΔE +17.4 ± 0.5 kcal/mol  ([1,3] hydrogen shift)
  SC1C=CN=CC1   barrier 33.6 ± 0.5 kcal/mol, ΔE -0.6 ± 0.5 kcal/mol  ([1,5] shift of a group)
  C=C/C=C\N=C\S   barrier 40.7 ± 0.5 kcal/mol, ΔE +12.8 ± 0.5 kcal/mol  (ring opening)
  SC1=NC=CCC1   barrier 42.8 ± 0.5 kcal/mol, ΔE -6.5 ± 0.5 kcal/mol  ([1,5] hydrogen shift)
  C1=CN2SC2CC1   barrier 45.2 ± 2.1 kcal/mol, ΔE +16.6 ± 0.5 kcal/mol
  C/C=C\C=N/C=S   barrier 79.1 ± 0.5 kcal/mol, ΔE +12.6 ± 0.5 kcal/mol